Lowest calculated barriers found (gas phase, electronic energies; relative to separate molecules; ±0.9 kcal/mol)

CC(=N)C(F)F.Oc1ccccc1

| product | barrier (kcal/mol) | reaction energy (kcal/mol) | kind |
|---|---|---|---|
| CC(N)(Oc1ccccc1)C(F)F | 32.3 | -12.6 | addition |
| C=C(NC1C=C(O)C=CC1)C(F)F | 56.8 | 17.4 | addition |